Loss of hydrogen: 6 computed examples (gas phase, electronic energies; products apart; closed-shell steps only; ±0.6 kcal/mol)

(barrier, reaction energy; kcal/mol)
- C=C(O[SiH3])C(C)(C)O → C=C1O[SiH2]CC1(C)O.[H][H]: 74.3, 12.1
- C=C(O[SiH3])C(C)(C)O → C=C1O[SiH2]OC1(C)C.[H][H]: 37.4, -13.3
- COC(N)CN(C)S → COC(N)/C=[N+](/C)[S-].[H][H]: 51.1, 32.5
- C/C(C=N)=C\N → CC(=C=N)C=N.[H][H]: 110.9, 43.6
- C#CCCc1cccc(O)c1 → Oc1ccc2c(c1)CC=C=C2.[H][H]: 89.4, 55.9
- C[BH2-]/[NH+]=C(\C)C(F)F → CB/N=C(/C)C(F)F.[H][H]: 44.7, 3.8